Lowest calculated barriers found (electronic energies, gas phase; products apart; closed-shell steps only; from a machine-learned potential)

reaction, reaction energy, barrier (kJ/mol)
CC(=C=O)[C@H](C)[C@@H](C)F>>C[C@@H]1[C@@](C)(F)[C@]1(C)C=O,23 ± 3,245 ± 9
CC(=C=O)[C@H](C)[C@@H](C)F>>C=CC(C)C(C)=C=O.F,68 ± 3,253 ± 3
CC(=C=O)[C@H](C)[C@@H](C)F>>C/C=C(\C)C(C)=C=O.F,41 ± 3,259 ± 3
CC(=C=O)[C@H](C)[C@@H](C)F>>C/C(C=O)=C(/C)C(C)F,-12 ± 3,290 ± 3
CC(=C=O)[C@H](C)[C@@H](C)F>>C=CC(C)F.CC#CO,230 ± 3,300 ± 3
CC(=C=O)[C@H](C)[C@@H](C)F>>C/C=C(\C)F.CC=C=O,96 ± 3,402 ± 9
CCOC(C)(S)Br>>Br.CCOC(C)=S,15 ± 2,96 ± 2
CCOC(C)(S)Br>>Br.C=C(S)OCC,87 ± 2,120 ± 2
CCOC(C)(S)Br>>CC(=S)Br.CCO,66 ± 2,180 ± 2
CCOC(C)(S)Br>>CC(=O)S.CCBr,-14 ± 2,250 ± 2
CCOC(C)(S)Br>>C=C(Br)OCC.S,99 ± 2,252 ± 2
C[C@]1(N)CC=N[C@]1(C)F>>CC1=NC=CC1(C)N.F,63 ± 3,235 ± 3
C[C@]1(N)CC=N[C@]1(C)F>>CC1=CC=NC1(C)F.N,61 ± 3,242 ± 3
C[C@]1(N)CC=N[C@]1(C)F>>CC(=N)CC/N=C(/C)F,34 ± 3,311 ± 9
C[C@]1(N)CC=N[C@]1(C)F>>C.CC1(N)C=CN=C1F,96 ± 3,347 ± 3
C[C@]1(N)CC=N[C@]1(C)F>>C/C=N\C(C)(F)C(C)=N,61 ± 3,412 ± 3
C[C@]1(N)CC=N[C@]1(C)F>>CC(=N)C/C=N\C(C)F,72 ± 3,418 ± 3